Calculated reactions, lowest barriers found (gas phase, no zero-point energy; relative to separate molecules; machine-learned potential, ±0.8 kcal/mol)

Reactant: C=C1NC1C=O.CCC(F)C=O
Product: CC[C@@H](F)[C@@H](O)CC1=N[C@H]1C=O
Barrier: 16.7 kcal/mol
Reaction energy: -26.6 kcal/mol

Reactant: C=C1NC1C=O.CCC(F)C=O
Product: CC[C@@H](F)[C@H](O)CC1=N[C@H]1C=O
Barrier: 19.1 kcal/mol
Reaction energy: -27.8 kcal/mol

Reactant: C=C1NC1C=O.CCC(F)C=O
Product: C=C1N[C@@H]1[C@@H](O)O/C=C(\F)CC
Barrier: 35.2 kcal/mol
Reaction energy: -5.6 kcal/mol